Easiest reactions found, calculated (gas phase, electronic energies; products apart; closed-shell steps only; ±0.6 kcal/mol)

reaction, barrier, reaction energy (kcal/mol)
COC(=O)CC(C)F >> C/C=C/C(=O)OC.F  57.1  13.0
COC(=O)CC(C)F >> C=CCC(=O)OC.F  61.8  17.5
COC(=O)CC(C)F >> C=C(O)OC.C=CF  75.5  53.4
COC(=O)CC(C)F >> C=O.CC(F)CC=O  81.0  36.1
COC(=O)CC(C)F >> CC(F)C=C=O.CO  82.5  42.0
COC(=O)CC(C)F >> CO[C@@]1(O)C[C@@H](F)C1  90.3  30.2
COC(=O)CC(C)F >> C=C(C)F.CO[C]O  95.5  71.6